Calculated reactions, lowest barriers found (gas phase, electronic energies; relative to separate molecules; products apart, ions in contact; closed-shell steps only; from a machine-learned potential)

Start: CO[C@@H]1[C@@H](C)CN[C@H]1C
- CO[C@@H]1[C-](C)C[NH2+][C@H]1C: ΔE = 3.03 ± 0.03 eV; activation energy 3.25 ± 0.03 eV
- C.CO[C@H]1C=NC[C@@H]1C: ΔE = 0.57 ± 0.03 eV; activation energy 3.62 ± 0.09 eV
- C=N[C@@H](C)[C@@H](CC)OC: ΔE = 0.54 ± 0.03 eV; activation energy 4.79 ± 0.03 eV

Start: CO/C(C=O)=C(/N)O
- CO/C(=C/O)C(=N)O: ΔE = 0.25 ± 0.02 eV; activation energy 0.55 ± 0.02 eV
- CO/C(=C/O)C(N)=O: ΔE = -0.01 ± 0.02 eV; activation energy 1.91 ± 0.02 eV
- COC1=COC1(N)O: ΔE = 1.47 ± 0.02 eV; activation energy 2.45 ± 0.02 eV
- CO/C(=C\[O-])C(=N)[OH2+]: ΔE = 2.60 ± 0.02 eV; activation energy 3.10 ± 0.03 eV

Start: O[C@H]1ONC[C@@H](Cl)[C@@H]1Cl
- O=C[C@@H](Cl)[C@H](Cl)CNO: ΔE = 0.42 ± 0.03 eV; activation energy 2.25 ± 0.03 eV
- Cl.OC1ONCC=C1Cl: ΔE = 0.76 ± 0.03 eV; activation energy 2.72 ± 0.03 eV
- [O-][NH2+]CC(Cl)/C(Cl)=C/O: ΔE = 1.38 ± 0.03 eV; activation energy 2.86 ± 0.03 eV
- N=C[C@@H](Cl)[C@H](Cl)C(O)O: ΔE = -1.11 ± 0.03 eV; activation energy 3.01 ± 0.09 eV
- O=CONCC(Cl)CCl: ΔE = -0.02 ± 0.03 eV; activation energy 3.61 ± 0.03 eV

Start: CCN1[C@@H](C)S[C@H]1CF
- C/C=[N+](/CC)C([S-])CF: ΔE = 0.64 ± 0.03 eV; activation energy 1.57 ± 0.03 eV
- CC/[N+](=C/CF)C(C)[S-]: ΔE = 0.99 ± 0.03 eV; activation energy 1.84 ± 0.03 eV
- CC/N=C/CF.CC=S: ΔE = 0.81 ± 0.03 eV; activation energy 2.89 ± 0.09 eV
- C=C1SC(C)N1CC.F: ΔE = 0.28 ± 0.03 eV; activation energy 2.94 ± 0.03 eV

Start: CC(C)=NNO.O=CC1=CC1=O
- CC(C)(/N=N/O)C1(C=O)CC1=O: ΔE = -2.01 ± 0.04 eV; activation energy 0.58 ± 0.04 eV
- CC(C)=NNOC1C(=O)/C1=C/O: ΔE = -0.60 ± 0.04 eV; activation energy 0.71 ± 0.04 eV
- CC(C)=NN(O)C=O.O=C1C=C1: ΔE = -0.57 ± 0.04 eV; activation energy 1.77 ± 0.04 eV

Start: ClNP1C=C/C1=N/Br
- ClN/P=C/C=C=NBr: ΔE = 0.43 ± 0.02 eV; activation energy 0.98 ± 0.02 eV
- N#C/C=C\P(Br)NCl: ΔE = -2.14 ± 0.02 eV; activation energy 1.21 ± 0.09 eV
- N=P1(Cl)C=C/C1=N/Br: ΔE = -1.48 ± 0.02 eV; activation energy 1.72 ± 0.09 eV
- Clp1[nH]cc/c1=N/Br: ΔE = -2.78 ± 0.02 eV; activation energy 1.99 ± 0.03 eV

Start: CC(=C=O)C1ON1C
- Cc1cn(C)oc1=O: ΔE = -1.97 ± 0.03 eV; activation energy 1.48 ± 0.02 eV
- CC(=C=O)N(C)C=O: ΔE = -2.21 ± 0.02 eV; activation energy 1.78 ± 0.09 eV
- C=NC(O)C(C)=C=O: ΔE = -1.70 ± 0.02 eV; activation energy 2.15 ± 0.02 eV
- CC#CON(C)C=O: ΔE = 0.67 ± 0.02 eV; activation energy 2.91 ± 0.03 eV

Start: CNC#COCC=O
- C=COC([O-])=C=[NH+]C: ΔE = -0.99 ± 0.02 eV; activation energy 0.95 ± 0.02 eV
- C=COC(=C=O)NC: ΔE = -0.83 ± 0.03 eV; activation energy 0.97 ± 0.02 eV
- C=C[O-].C[NH+]=C=C=O: ΔE = 1.17 ± 0.09 eV; activation energy 1.37 ± 0.09 eV
- CNC=C1OC=CO1: ΔE = -1.37 ± 0.02 eV; activation energy 1.99 ± 0.02 eV
- CNC(=C=O)C1CO1: ΔE = -0.86 ± 0.02 eV; activation energy 2.13 ± 0.02 eV